Calculated reaction energies (electronic energies, gas phase; products apart; closed-shell steps only; machine-learned potential, ±0.6 kcal/mol)

Start: CCCNCC(C)(C)SC
* C=C(C)CNCCC.CS, reaction energy +25 kcal/mol

Start: C#CC(C)CCC=O
* CC1=C=CC(O)CC1, reaction energy +15 kcal/mol
* CC1=C=COCCC1, reaction energy +13 kcal/mol
* C#CC(C)C/C=C/O, reaction energy +9 kcal/mol

Start: CC1=C(C=S)C(O)NC1
* C/C(CN)=C(/C=O)C=S, reaction energy +9 kcal/mol
* CC1=C(C=S)C=NC1.O, reaction energy +4 kcal/mol
* Cc1c[nH]cc1C=S.O, reaction energy -12 kcal/mol
* C[C@]12CN[C@H](O1)/C2=C\S, reaction energy +31 kcal/mol
* C/C(=C\C=S)CNC=O, reaction energy -7 kcal/mol
* O[C@H]1NC[C@@H]2CSC=C21, reaction energy -7 kcal/mol
* C[C@H]1CN[C@@H]2O[C@]12C=S, reaction energy +16 kcal/mol

Start: CN(C)C1(N)SSC1=O
* C[NH+](C)C(=N)C([O-])=S=S, reaction energy +14 kcal/mol
* CN(C)C(N)=S.O=C=S, reaction energy -21 kcal/mol

Start: CCCCOP(C)O
* CCCCO.CP=O, reaction energy +38 kcal/mol
* C.CCCCOP=O, reaction energy +1 kcal/mol
* C=POCCCC.O, reaction energy +41 kcal/mol
* C=CCC.CP(O)O, reaction energy +14 kcal/mol

Start: C=C1[C@H](C)[C@]1(N)SC
* C=CC(C)C(=N)SC, reaction energy -26 kcal/mol